Calculated start, saddle point and product (gas phase, no zero-point energy; machine-learned potential, ±0.6 kcal/mol)

C/C(=C\N)C1(N)CO1 → C/C(=C\N)C(=[NH2+])C[O-] (ring opening)

Start (Å)
C -0.97 0.84 -1.17
C 0.07 0.14 -0.35
C 1.28 -0.20 -0.83
N 1.71 0.01 -2.14
C -0.28 -0.20 1.05
N -0.78 0.90 1.79
C -0.72 -1.55 1.42
O 0.62 -1.11 1.72
H -0.93 1.93 -1.04
H -1.97 0.53 -0.86
H -0.86 0.61 -2.23
H 1.96 -0.74 -0.19
H 2.71 0.03 -2.24
H 1.27 0.78 -2.61
H -0.99 0.63 2.74
H -0.10 1.64 1.82
H -0.79 -2.31 0.66
H -1.36 -1.68 2.29

Saddle point (Å), 19.5 kcal/mol above the start
C -0.70 1.41 -1.06
C -0.07 0.23 -0.38
C 0.98 -0.49 -0.90
N 1.53 -0.31 -2.10
C -0.47 -0.16 0.92
N -1.33 0.59 1.59
C 0.08 -1.39 1.63
O 1.40 -1.22 1.78
H -0.44 2.35 -0.56
H -1.79 1.33 -1.07
H -0.39 1.50 -2.10
H 1.46 -1.20 -0.22
H 2.36 -0.82 -2.35
H 1.20 0.38 -2.75
H -1.58 0.31 2.52
H -1.64 1.49 1.26
H -0.24 -2.27 1.03
H -0.50 -1.47 2.59

Product (Å), 16.0 kcal/mol from the start
C -0.71 1.40 -1.08
C 0.00 0.29 -0.36
C 1.19 -0.29 -0.79
N 1.86 0.05 -1.88
C -0.52 -0.25 0.82
N -1.65 0.24 1.32
C 0.11 -1.39 1.66
O 1.22 -1.97 1.23
H -0.73 2.31 -0.49
H -1.74 1.12 -1.31
H -0.24 1.65 -2.03
H 1.55 -1.11 -0.11
H 2.70 -0.43 -2.11
H 1.55 0.78 -2.50
H -2.02 -0.15 2.17
H -2.15 1.00 0.89
H -0.76 -2.08 1.77
H 0.19 -0.90 2.66

Changing bonds at start, saddle and product (Å; atoms numbered as listed): C5–O8 1.44, 2.32, 2.48